Computed reactions, easiest found (gas phase, electronic energies; products apart; closed-shell steps only)

reaction, barrier, reaction energy (kcal/mol)
NBC1(CBr)CC1>>C=C1CC1.NBBr,50.8 ± 0.5,17.2 ± 0.5
NBC1(CBr)CC1>>C/C=C(\BN)CBr,65.4 ± 0.6,-6.5 ± 0.5
NBC1(CBr)CC1>>CC/C(BN)=C/Br,74.1 ± 2.1,-2.9 ± 0.5
C[C@H]1CC(C)(C)[C@@H](C)N=C1Cl>>C/C=C(Cl)/N=C/C.C=C(C)C,65.8 ± 0.8,41.1 ± 0.8
C[C@H]1CC(C)(C)[C@@H](C)N=C1Cl>>C/C=N\C(Cl)=C/C.C=C(C)C,84.0 ± 0.8,47.0 ± 0.8
C[C@H]1CC(C)(C)[C@@H](C)N=C1Cl>>C=C/N=C(/Cl)C(C)CC(C)C,118.3 ± 0.8,24.2 ± 0.8
C[C@H]1CC(C)(C)[C@@H](C)N=C1Cl>>C/C=C(Cl)\N=C(\C)C(C)(C)C,124.3 ± 0.8,24.6 ± 0.8